Lowest calculated barriers found (gas phase, no zero-point energy; reactants and products apart; machine-learned potential, ±3 kJ/mol)

reaction, barrier, reaction energy (kJ/mol)
C=NC(C)(S)N=C=S>>C=NC(C)=S.N#CS  94  82
C=NC(C)(S)N=C=S>>C=[NH+]C(C)([S-])N=C=S  132  88
C=NC(C)(S)N=C=S>>C#N.C/C(S)=N/C=S  208  56
N/C=C/NO.N=C(Br)C=S>>N=C(Br)[C@@H](S)[C@@H](N)/C=N/O  8  -157
N/C=C/NO.N=C(Br)C=S>>N=CC(NO)SCC(=N)Br  62  -114
N/C=C/NO.N=C(Br)C=S>>N=C[C@@H](NO)[C@](N)(Br)C=S  66  -111